[1,3] hydrogen shift: 7 computed examples (electronic energies, gas phase; closed-shell steps only; machine-learned potential, ±0.5 kcal/mol)

barrier, reaction energy in kcal/mol
CCCC(=O)N(C)CC | CC/C=C(\O)N(C)CC | 66.8 | 24.5
CSCP(C)(C)=O | CSC=P(C)(C)O | 54.3 | 31.1
CP(C)(=O)CC#N | C=P(C)(O)CC#N | 59.6 | 38.2
NC1(Br)CCC(O)=N1 | NC1(Br)CCC(=O)N1 | 44.4 | -10.1
CNC(/C=C(/N)F)=C(/C)NO | CN/C(CC(=N)F)=C(/C)NO | 61.5 | -8.3
CP(C)(=O)CF | C=P(C)(O)CF | 58.6 | 37.5
CC(O)C(=N)S | CC(O)C(N)=S | 29.4 | -11.1